[1,3] hydrogen shift, calculated barrier (gas phase, electronic energies; closed-shell steps only)

barrier in kJ/mol
C=C([O-])O → CC(=O)[O-]: 127 ± 1
C/C=N/C1CCCSS1 → C=CNC1CCCSS1: 288 ± 3
C=C=C(C)C/C(C)=C/N → C=C=C(C)CC(C)C=N: 307 ± 3
CC(CN)OC(=S)CBr → CC(CN)O/C(S)=C/Br: 281 ± 3
C=C1NN=C2CN2C1=C → C=C1C(C)=NN=C2CN12: 247 ± 3
CC1(F)OCC(=O)C1=O → CC1(F)OC=C(O)C1=O: 338 ± 3
CC1(C(O)=C=O)C[SiH2]1 → C[C@]1([C@@H](O)C#[O+])C[SiH-]1: 226 ± 3
O=C(O)C(=O)CB(O)O → O=C(O)/C(O)=C\B(O)O: 269 ± 3
C=C=C(N)C(=C)F → C=CC(=N)C(=C)F: 233 ± 2
CCN=C=C(N)CCN → CC/N=C/C(=N)CCN: 206 ± 3
CCCC(C)C(O)=S → CCCC(C)C(=O)S: 120 ± 2
N#CCCC(=O)C(=O)O → N#CC/C=C(\O)C(=O)O: 318 ± 3
COCC(=O)C(=O)O → CO/C=C(/O)C(=O)O: 315 ± 1
CN(O)SC(=O)NCF → CN(O)S/C(O)=N\CF: 204 ± 3
CNC(O)=C=NO → CN/C(O)=C\N=O: 164 ± 2
CC(=O)[NH2+]C[SiH3] → C=C(O)[NH2+]C[SiH3]: 327 ± 2
Nc1ccc(CC(=O)C(=O)O)cc1 → N=C1C=CC(CC(=O)C(=O)O)=CC1: 345 ± 4
CC/C(OC(C)=O)=C(/C)F → C=C(O)O/C(CC)=C(\C)F: 312 ± 3
C=C(N)N1C=CC1 → CC(=N)N1C=CC1: 235 ± 2
CN=C1CCC1 → CNC1=CCC1: 341 ± 2
N=C(S)CON → NOCC(N)=S: 134 ± 2
O=C1N[SiH](O)CO1 → OC1=N[SiH](O)CO1: 210 ± 2
C[SiH2]C/C=C(/O)Br → C[SiH2]CCC(=O)Br: 245 ± 2
C=C(C#CC)NC → CC#C/C(C)=N\C: 254 ± 2
CNC1CSC=C(S)N1 → CNC1CSC=C([S-])[NH2+]1: 164 ± 3